Isomers, calculated energies in kJ/mol (gas phase, no zero-point energy; best shapes found; ±1.7 kJ/mol)

CC[C@]1(C)CC(=O)C[C@@H]1C  0
CCCC(=O)/C=C(/C)CC  57
C/C=C(\C)C(C)CC(C)=O  64
CCC(C)(C=C=O)C(C)C  97
C=C(C)C(C)(CC)CC=O  97
C=C(O)CC(C)/C(C)=C/C  114
C=C(O)CC(C)C(=C)CC  117
C=CC(C)(CC)CC(=C)O  125